Isomers by computed energy, kcal/mol (gas phase, no zero-point energy; best shapes found)

| isomer | energy |
|---|---|
| O=C(O)C(=O)C(O)CCl | 0.0 |
| O=C1[C@H](O)CO[C@]1(O)Cl | 15.5 ± 0.6 |
| O=C(Cl)C(=O)C(O)CO | 15.5 ± 0.6 |
| [O-]C1=C(O)C[OH+]C1(O)Cl | 73.1 ± 0.6 |

| isomer | energy |
|---|---|
| [SiH3][C@]12OCC[C@H]1S2 | 0.0 |
| CCOC([SiH3])=C=S | 24.0 ± 0.5 |
| C/C=[O+]/C([SiH3])=C/[S-] | 49.5 ± 2.1 |

| isomer | energy |
|---|---|
| N=C(N)/N=C(\N)C=S | 0.0 |
| N=C(N)/N=C(/N)C=S | 7.1 ± 0.6 |
| N=C(N)N1SC=C1N | 30.9 ± 0.6 |
| N=C(N)[NH+]1SC=C1[NH-] | 69.5 ± 0.6 |

| isomer | energy |
|---|---|
| CC(C)CC(O)Cl | 0.0 |
| CC(C)C(Cl)CO | 2.5 ± 0.5 |
| C[C@@H](CO)[C@H](C)Cl | 2.7 ± 0.5 |

| isomer | energy |
|---|---|
| CC(Cl)(CC#CCF)N=C=O | 0.0 |
| C=C=C(CF)C(=O)/N=C(/C)Cl | 4.7 ± 0.8 |
| C#C/C(CF)=C([O-])\[NH+]=C(\C)Cl | 37.7 ± 0.8 |

| isomer | energy |
|---|---|
| CC(C)S[BH2-]C#[O+] | 0.0 |
| BSC(C)CC=O | 7.3 ± 0.5 |
| CC1CC(=O)[BH2-][SH+]1 | 14.8 ± 0.5 |
| CC1CC2(O)[BH2-][S+]12 | 15.5 ± 0.5 |
| CC1C=C(O)[BH2-][SH+]1 | 19.7 ± 0.5 |

| isomer | energy |
|---|---|
| C=C1C/C(=N\CO)C=N1 | 0.0 |
| C=C1C/C(=N/CO)C=N1 | 2.4 ± 0.6 |
| C=C/N=C/C(=C)/N=C\O | 5.9 ± 0.6 |
| C=C/N=C\C(=C)/N=C/O | 9.3 ± 0.6 |
| C=C=NC1C(=C)N1CO | 55.8 ± 0.6 |

| isomer | energy |
|---|---|
| CN1C(=O)C[C@H](N)O[C@H]1CCl | 0.0 |
| CC(=O)N(C)C(CCl)OC=N | 8.3 ± 0.8 |
| CN(C(=O)CC=N)C(O)CCl | 11.0 ± 0.8 |

| isomer | energy |
|---|---|
| CC1=N[C@H](C=S)C[C@]1(Cl)Br | 0.0 |
| C=C1N[C@H](C=S)C[C@]1(Cl)Br | 9.4 ± 0.7 |
| CC(/N=C/C=S)=C(\Cl)CBr | 13.5 ± 0.7 |

| isomer | energy |
|---|---|
| COC1(Cl)CC=COC1 | 0.0 |
| COC1(Cl)COC=C1C | 1.4 ± 0.6 |
| C=C1COCC1(Cl)OC | 10.1 ± 0.6 |
| CO[C@]1(Cl)CO[C@@H]2C[C@@H]21 | 14.8 ± 0.6 |
| COC(Cl)(CO)C1C=C1 | 47.7 ± 0.7 |